Hydrogen shift, calculated barrier and reaction energy (gas phase, no zero-point energy; closed-shell steps only; ±0.6 kcal/mol)

barrier, reaction energy in kcal/mol
CN1N=CCC1=O>>C[NH+]1N=CC=C1[O-]  63.3  22.7
N#CN1CSC=C1Cl>>N#C[N+]1=CSC[C-]1Cl  68.2  36.4
CCN1OCC1CO>>CCN1[OH+]C[C-]1CO  87.3  86.1
CCOC1CNCNN1>>CCOC1[CH-]NCN[NH2+]1  75.2  69.9
CN1CCSC1(O)CN>>C[NH+]1C[CH-]SC1(O)CN  69.7  63.1
ClC1=CSCCN1>>ClC1=C[SH+]CC[N-]1  52.8  43.1